Computed reactant, transition state and product (gas phase, electronic energies; ±0.6 kcal/mol)

C=C1CC(=C)C1CC=N → C=CNCC1=CC(=C)C1 ([3,3] sigmatropic shift)

20
reactant, positions in Å
C 0.4 -2.3 -0.9
C 0.7 -1.1 -0.4
C 1.5 0.1 -0.9
C 1.1 0.8 0.4
C 1.4 2.0 0.9
C 0.2 -0.3 0.9
C -1.3 0.0 0.9
C -1.8 0.7 -0.3
N -2.7 0.2 -1.1
H 0.8 -2.6 -1.8
H -0.3 -2.9 -0.3
H 1.2 0.6 -1.8
H 2.6 -0.1 -1.0
H 2.1 2.7 0.4
H 1.0 2.3 1.9
H 0.5 -0.8 1.8
H -1.8 -0.9 1.1
H -1.5 0.7 1.8
H -1.4 1.6 -0.5
H -3.0 -0.8 -0.8

20
transition state, 47 kcal/mol above the reactant
C -0.1 -1.8 -1.1
C 0.6 -0.9 -0.3
C 1.5 0.2 -0.7
C 1.3 0.7 0.8
C 1.9 1.6 1.5
C 0.4 -0.4 1.0
C -1.7 0.5 0.6
C -1.8 0.4 -0.8
N -1.9 -0.8 -1.4
H 0.2 -2.0 -2.1
H -0.6 -2.7 -0.6
H 1.0 0.9 -1.4
H 2.5 0.0 -1.0
H 2.6 2.3 1.1
H 1.6 1.7 2.6
H -0.0 -0.9 1.9
H -2.1 -0.2 1.3
H -1.6 1.5 1.0
H -1.4 1.2 -1.4
H -2.3 -1.5 -0.7

20
product, +6 kcal/mol relative to the reactant
C -0.3 -0.9 -1.3
C 0.7 -0.2 -0.4
C 2.1 0.2 -0.6
C 2.0 0.8 0.8
C 2.8 1.4 1.6
C 0.6 0.3 0.8
C -3.3 -0.2 0.5
C -2.5 -0.2 -0.5
N -1.6 -1.3 -0.7
H -0.5 -0.3 -2.2
H 0.2 -1.8 -1.7
H 2.3 1.0 -1.4
H 2.8 -0.6 -0.7
H 3.8 1.6 1.3
H 2.4 1.7 2.6
H -0.2 0.3 1.5
H -3.4 -1.0 1.3
H -4.1 0.6 0.6
H -2.4 0.6 -1.2
H -1.5 -1.9 0.0

Changing bonds at start, saddle and product (Å; atoms numbered as listed): C6-C7 1.53, 2.35, 3.95; C1-N9 3.92, 2.14, 1.45


CCN=C=CSCC → C=C.CCSCC#N (loss of ethylene)

19
reactant, positions in Å
C -2.7 -1.6 0.9
C -1.6 -2.5 0.4
N -0.5 -1.9 -0.2
C -0.4 -0.7 -0.4
C -0.2 0.6 -0.6
S 0.4 1.6 0.7
C 2.2 1.6 0.3
C 2.5 2.3 -1.0
H -2.3 -1.0 1.7
H -3.5 -2.2 1.4
H -3.1 -1.0 0.1
H -1.2 -3.2 1.2
H -2.0 -3.2 -0.3
H -0.5 1.0 -1.5
H 2.6 0.6 0.4
H 2.6 2.2 1.1
H 2.1 3.3 -1.1
H 2.1 1.7 -1.8
H 3.6 2.3 -1.2

19
transition state, 41 kcal/mol above the reactant
C -2.3 -1.3 0.9
C -1.7 -2.5 0.9
N 0.2 -2.4 -0.0
C 0.2 -1.3 -0.3
C -0.3 0.0 -0.4
S 0.4 1.2 0.8
C 2.0 1.6 0.1
C 1.9 2.4 -1.2
H -2.4 -0.8 1.9
H -3.2 -1.2 0.3
H -1.5 -0.5 0.3
H -1.2 -2.9 1.8
H -2.0 -3.3 0.2
H -0.6 0.4 -1.3
H 2.6 0.7 0.0
H 2.5 2.2 0.9
H 1.3 3.3 -1.1
H 1.4 1.7 -2.0
H 2.9 2.6 -1.6

19
product, -4 kcal/mol relative to the reactant
C -3.0 -1.1 1.6
C -2.0 -2.0 1.4
N 0.7 -2.2 -1.1
C 0.2 -1.2 -1.0
C -0.4 0.2 -0.8
S 0.2 1.1 0.6
C 2.0 1.1 0.2
C 2.3 1.9 -1.1
H -2.8 -0.2 2.2
H -4.0 -1.3 1.3
H -1.5 0.0 -0.7
H -1.0 -1.8 1.8
H -2.2 -2.9 0.9
H -0.3 0.7 -1.8
H 2.3 0.1 0.1
H 2.4 1.6 1.0
H 1.9 2.9 -1.1
H 1.9 1.4 -2.0
H 3.4 1.9 -1.2

Bond lengths, start to saddle to product (Å; atoms in order): C1-H11 1.09, 1.27, 2.96; C2-N3 1.47, 2.14, 3.69; C5-H11 3.38, 1.56, 1.09


CN1CC=NC2=NNC21 → CN1C=C(N=N)N=CC1 (ring opening)

17
reactant, positions in Å
C 1.2 1.1 1.1
N 0.1 0.8 0.2
C -1.0 0.1 0.9
C -2.1 -0.3 -0.1
N -1.9 -0.8 -1.3
C -0.5 -0.9 -1.4
N 0.3 -1.9 -1.5
N 1.4 -1.2 -1.0
C 0.5 0.1 -1.0
H 1.7 0.3 1.5
H 1.9 1.7 0.5
H 0.8 1.8 1.8
H -1.4 0.8 1.6
H -0.7 -0.8 1.4
H -3.1 -0.2 0.2
H 2.2 -1.1 -1.6
H 0.9 0.8 -1.8

17
transition state, 12 kcal/mol above the reactant
C 1.0 1.5 1.0
N 0.2 0.6 0.3
C -1.0 -0.0 1.0
C -2.0 -0.4 0.0
N -1.8 -0.9 -1.1
C -0.4 -0.9 -1.4
N 0.3 -1.9 -2.0
N 1.5 -1.7 -1.3
C 0.5 0.0 -0.8
H 1.6 1.1 1.8
H 1.7 2.0 0.3
H 0.4 2.3 1.5
H -1.3 0.7 1.7
H -0.6 -0.9 1.6
H -3.1 -0.3 0.3
H 2.2 -1.7 -2.0
H 1.2 0.6 -1.5

17
product, -17 kcal/mol relative to the reactant
C 0.8 1.7 1.1
N 0.0 0.8 0.4
C -1.1 0.1 1.1
C -1.9 -0.5 0.1
N -1.5 -1.1 -1.0
C -0.1 -1.0 -1.2
N 0.4 -1.8 -2.2
N 1.7 -1.8 -2.3
C 0.6 0.0 -0.6
H 1.3 1.3 2.0
H 1.6 2.1 0.5
H 0.2 2.5 1.5
H -1.6 0.9 1.7
H -0.7 -0.6 1.8
H -3.0 -0.5 0.2
H 1.9 -2.4 -3.1
H 1.6 0.3 -0.9

Bond lengths, start to saddle to product (Å; atoms in order): N8-C9 1.52, 1.95, 2.71